Computed reactant, transition state and product (gas phase, no zero-point energy; machine-learned potential, ±0.8 kcal/mol)

CNOC(OCF)/C(Br)=C\F → CNO/C=C(/Br)CF.O=CF

Start (Å)
C 2.466 -1.183 1.288
N 1.106 -0.712 1.496
O 0.664 -0.249 0.200
C -0.270 0.760 0.408
O -1.513 0.231 0.846
C -2.205 -0.508 -0.095
F -3.046 0.303 -0.823
C -0.398 1.567 -0.856
Br -1.191 3.256 -0.607
C -0.051 1.246 -2.099
F 0.481 0.066 -2.421
H 3.097 -0.335 1.042
H 2.545 -1.931 0.497
H 2.804 -1.612 2.230
H 0.511 -1.515 1.679
H 0.046 1.398 1.230
H -2.826 -1.218 0.444
H -1.534 -1.000 -0.799
H -0.181 1.902 -2.945

Saddle point (Å), 45.3 kcal/mol above the start
C 2.465 -1.162 1.742
N 1.192 -0.461 1.671
O 1.101 0.012 0.302
C 0.232 1.014 0.262
O -1.470 -0.099 0.606
C -2.187 -0.377 -0.395
F -3.387 0.317 -0.496
C -0.167 1.535 -0.961
Br -1.129 3.154 -0.903
C -0.457 0.718 -2.049
F 0.301 -0.364 -2.282
H 3.272 -0.436 1.685
H 2.588 -1.906 0.954
H 2.501 -1.650 2.714
H 0.428 -1.130 1.711
H 0.110 1.574 1.178
H -2.377 -1.428 -0.630
H -1.607 0.029 -1.445
H -0.903 1.123 -2.948

Product (Å), -8.7 kcal/mol from the start
C 1.972 -0.728 1.902
N 0.738 0.038 1.806
O 0.443 0.125 0.394
C 0.105 1.406 0.080
O -1.202 -2.254 1.218
C -1.379 -1.885 0.109
F -2.343 -1.006 -0.196
C -0.380 1.753 -1.111
Br -0.810 3.572 -1.391
C -0.693 0.921 -2.312
F -0.166 -0.354 -2.200
H 2.796 -0.128 1.526
H 1.926 -1.670 1.354
H 2.137 -0.933 2.958
H -0.019 -0.549 2.146
H 0.268 2.125 0.869
H -0.846 -2.175 -0.792
H -1.772 0.827 -2.440
H -0.268 1.380 -3.205

Bond lengths, start to saddle to product (Å; atoms in order): C4–O5 1.42, 2.06, 4.05; C6–H18 1.09, 1.27, 3.74; C10–H18 2.99, 1.47, 1.09


CCCOP(=O)([O-])OC → C=CC.COP(=O)([O-])O (loss of propene)

Start (Å)
C -0.424 1.625 -0.652
O 0.175 0.548 -1.352
P 1.539 -0.107 -0.763
O 2.226 -0.807 -1.865
O 2.221 0.880 0.111
O 0.822 -1.232 0.202
C 1.728 -2.118 0.822
C -1.225 1.163 0.555
C -2.298 0.150 0.186
H -1.089 2.114 -1.369
H 0.347 2.330 -0.337
H 2.268 -2.704 0.075
H 2.453 -1.572 1.431
H 1.153 -2.786 1.463
H -0.533 0.727 1.276
H -1.673 2.048 1.020
H -2.976 0.556 -0.568
H -2.891 -0.139 1.055
H -1.830 -0.742 -0.224

Saddle point (Å), 44.6 kcal/mol above the start
C -0.923 1.510 -0.912
O 0.374 0.559 -1.557
P 1.403 -0.181 -0.684
O 2.767 -0.310 -1.221
O 1.325 0.428 0.746
O 0.743 -1.664 -0.543
C 1.597 -2.654 -0.004
C -0.995 1.624 0.502
C -2.028 0.790 1.231
H -1.689 0.924 -1.413
H -0.649 2.398 -1.466
H 2.460 -2.812 -0.652
H 1.958 -2.367 0.988
H 1.020 -3.574 0.081
H 0.353 0.975 0.788
H -0.829 2.625 0.889
H -3.068 1.095 1.038
H -1.882 0.830 2.313
H -1.943 -0.261 0.944

Product (Å), +5.8 kcal/mol from the start
C -0.914 2.506 -0.642
O 0.401 -0.124 -1.924
P 1.385 -0.730 -0.998
O 2.673 -1.326 -1.406
O 1.718 0.364 0.173
O 0.539 -1.844 -0.150
C 1.275 -2.641 0.751
C -1.573 2.023 0.414
C -1.870 0.569 0.614
H -0.539 1.838 -1.411
H -0.725 3.568 -0.731
H 2.119 -3.115 0.249
H 1.658 -2.042 1.583
H 0.601 -3.403 1.143
H 0.995 0.997 0.193
H -1.916 2.710 1.184
H -2.943 0.406 0.731
H -1.390 0.194 1.521
H -1.501 -0.020 -0.224

Changing bonds at start, saddle and product (Å; atoms numbered as listed): C1–O2 1.42, 1.73, 3.21; C8–H15 1.09, 1.52, 2.77; O5–H15 2.99, 1.12, 0.96


C[C@@H](C#C[C@](C)(O)CCl)CN → C=C(C)C#CC(C)(O)CCl.N (loss of ammonia)

Start (Å)
C 1.022 2.509 0.643
C 1.134 1.394 -0.396
C 0.555 0.149 0.109
C 0.026 -0.861 0.507
C -0.578 -2.120 0.958
C -1.697 -1.883 1.956
O 0.390 -2.933 1.626
C -1.057 -2.941 -0.244
Cl -2.297 -2.105 -1.209
C 0.446 1.770 -1.711
N 1.084 2.942 -2.303
H -0.025 2.725 0.857
H 1.503 2.217 1.574
H 1.507 3.414 0.282
H 2.190 1.226 -0.618
H -2.075 -2.845 2.300
H -2.505 -1.319 1.498
H -1.308 -1.330 2.807
H 1.239 -2.785 1.201
H -1.488 -3.872 0.114
H -0.221 -3.148 -0.906
H -0.625 1.896 -1.517
H 0.552 0.939 -2.407
H 0.793 3.048 -3.266
H 0.798 3.786 -1.825

Saddle point (Å), 63.8 kcal/mol above the start
C 0.729 2.602 1.097
C 0.681 1.645 -0.083
C 0.287 0.315 0.233
C -0.036 -0.830 0.482
C -0.443 -2.207 0.758
C -1.573 -2.290 1.771
O 0.647 -2.966 1.306
C -0.803 -2.930 -0.544
Cl -2.168 -2.181 -1.416
C 0.039 2.194 -1.334
N 1.289 2.424 -2.202
H -0.254 2.766 1.556
H 1.387 2.212 1.872
H 1.123 3.576 0.801
H 1.831 1.925 -1.294
H -1.784 -3.335 1.995
H -2.469 -1.815 1.380
H -1.270 -1.786 2.685
H 1.454 -2.524 1.033
H -1.085 -3.954 -0.318
H 0.049 -2.918 -1.216
H -0.475 3.148 -1.223
H -0.599 1.485 -1.855
H 1.296 1.915 -3.081
H 1.512 3.401 -2.368

Product (Å), +9.9 kcal/mol from the start
C 0.260 2.289 1.242
C 0.326 1.303 0.112
C -0.126 -0.028 0.390
C -0.521 -1.139 0.658
C -0.952 -2.514 0.935
C -2.108 -2.555 1.918
O 0.111 -3.258 1.536
C -1.290 -3.242 -0.370
Cl -2.633 -2.488 -1.260
C 0.773 1.626 -1.110
N 2.588 4.236 -2.745
H -0.765 2.396 1.597
H 0.861 1.948 2.085
H 0.624 3.262 0.918
H 3.485 3.861 -2.467
H -2.343 -3.594 2.146
H -2.985 -2.069 1.497
H -1.818 -2.048 2.835
H 0.936 -2.957 1.148
H -1.576 -4.263 -0.137
H -0.426 -3.239 -1.029
H 1.116 2.627 -1.332
H 0.800 0.887 -1.898
H 2.265 3.670 -3.518
H 2.765 5.159 -3.120

Changing bonds at start, saddle and product (Å; atoms numbered as listed): C2–H15 1.09, 1.69, 4.81; C10–N11 1.46, 1.54, 3.58; N11–H15 2.65, 1.17, 1.01